Calculated barriers for different R in [R]CC=N with acetic acid (addition) (electronic energies, gas phase; relative to separate molecules; lowest routes found; machine-learned potential, ±0.7 kcal/mol)

R = cyanomethyl: CC(=O)O.N#CCCC=N → CC(=O)OC(N)CCC#N

barrier, reaction energy (kcal/mol)
R = methoxymethyl, 4, -16
R = dimethylphosphino, 6, -17
R = H, 7, -17
R = cyanomethyl, 9, -16
R = amino, 9, -17